Isomers, calculated energies in kcal/mol (gas phase, no zero-point energy; best shapes found; ±0.6 kcal/mol)

isomer,energy
CNN1CC(=O)[C@H](O)[C@@H]1N,0.0
CNN(C)C(=O)C(O)C=N,0.3
CNN1C[C@@]1(O)[C@H](O)C=N,30.2
[CH2-]/[N+](NC)=C(/O)C(O)C=N,58.2

isomer,energy
C[C@@H]1OC=C[C@H]1F,0.0
C/C=C(/F)CC=O,4.9
CC1OCC=C1F,7.8

isomer,energy
C#C/N=C(\C)NC,0.0
C=C=NC(=C)NC,2.6
C#CN/C(C)=N/C,8.6

isomer,energy
CO[C@H](C=O)[C@@H](C)CN,0.0
CO[C@H](C)[C@@H](C=O)CN,0.6
CO[C@@H]1COC[C@H]1CN,4.3
C=C(CN)C(CO)OC,13.0